Calculated reactions, lowest barriers found (electronic energies, gas phase; relative to separate molecules; ±0.8 kcal/mol)

**C=CC(C)(S)Cl.CC(C)=CC=O**
→ CC1(C)C=CO[C@@H]([C@](C)(S)Cl)C1: Ea = 28.8 kcal/mol, reaction energy -29.0 kcal/mol  ([4+2] cycloaddition)
→ CC1(C)C=CO[C@@H]([C@@](C)(S)Cl)C1: Ea = 30.8 kcal/mol, reaction energy -29.3 kcal/mol  ([4+2] cycloaddition)
→ C=C(C)[C@@H](C=O)CC[C@](C)(S)Cl: Ea = 34.3 kcal/mol, reaction energy -22.1 kcal/mol  (addition)
→ C[C@@H](C(C)(C)C=C=O)[C@](C)(S)Cl: Ea = 47.0 kcal/mol, reaction energy -13.8 kcal/mol  (addition)
→ CC(C)=CC(=O)[C@@H](C)[C@@](C)(S)Cl: Ea = 58.2 kcal/mol, reaction energy -30.2 kcal/mol  (addition)
→ C=CC(S)(Cl)CC(C)(C)CC=O: Ea = 81.2 kcal/mol, reaction energy -13.6 kcal/mol  (addition)